Lowest calculated barriers found (electronic energies, gas phase; products apart; from a machine-learned potential, ±0.02 eV)

# CC1=C(O)NC(Br)C1
* Br.CC1=C(O)N=CC1, barrier 0.85 eV, reaction energy 0.57 eV
* CC1=CCNC1(O)Br, barrier 1.89 eV, reaction energy -0.07 eV
* CC(=C=O)CC(N)Br, barrier 2.15 eV, reaction energy 0.43 eV
* C[C@H]1C[C@H](Br)NC1=O, barrier 2.51 eV, reaction energy -1.09 eV
* C[C@H]1C[C@H](Br)N=C1O, barrier 3.44 eV, reaction energy -0.52 eV